Loss of methylamine, calculated (gas phase, no zero-point energy; closed-shell steps only; from a machine-learned potential)

barrier in kcal/mol
CC(C)/C=C(\O)CN>>CC(C)C=C=O.CN  93.0 ± 0.6
CNC(=N)C(C)(C)C(C)Cl>>CC(Cl)C(C)(C)C#N.CN  66.2 ± 0.7
COC(N)CN>>CN.NCC=O  75.9 ± 0.4
CCC(=N)CCCN>>C=CC(=N)CC.CN  84.2 ± 2.1
CCC(COCN)=C1CC1>>CCC(C=O)=C1CC1.CN  69.2 ± 0.7